Loss of methylamine, calculated barrier and reaction energy (gas phase, electronic energies; products apart, ions in contact; closed-shell steps only; ±0.6 kcal/mol)

(barrier, reaction energy; kcal/mol)
CNC1(O)C=CC(=S)C1>>CN.O=C1C=CC(=S)C1  38.1  8.1
CN[C@]1(N)OC[C@@H](Cl)N=C1Cl>>CN.NC1=C(Cl)N=C(Cl)CO1  44.8  18.3
CCC(=S)CNCNC>>C=NCC(=S)CC.CN  52.3  16.2
CNC(CF)CSC>>CN.CS/C=C/CF  61.2  19.4
C#CC(N)([O-])OC>>C#CC(=O)[O-].CN  76.9  -33.1
NC[SiH]1C=C(O)CCC1>>CN.O=C1C=[SiH]CCC1  83.5  37.5